Easiest reactions found, calculated (gas phase, electronic energies; reactants and products apart; closed-shell steps only; machine-learned potential)

Reactions of C[C@@H]1CC[C@@H](S)S1
- CC(S)CCC=S: barrier 42.0 ± 0.5 kcal/mol, ΔE +18.0 ± 0.5 kcal/mol
- CC1CC=CS1.S: barrier 59.3 ± 2.1 kcal/mol, ΔE +18.7 ± 0.5 kcal/mol  (loss of hydrogen sulfide)
- CC(S)C/C=C\S: barrier 69.3 ± 2.1 kcal/mol, ΔE +16.9 ± 0.5 kcal/mol
- C=CCCC(S)S: barrier 73.4 ± 2.1 kcal/mol, ΔE +21.6 ± 0.5 kcal/mol
- C/C=C/CC(S)S: barrier 75.7 ± 0.5 kcal/mol, ΔE +19.4 ± 0.5 kcal/mol

---

Reactions of C[C@@H]1CC[C@](C)(C#N)[C@@H]1C
- C=CC(C)CCC(C)=C=N: barrier 66.7 ± 0.7 kcal/mol, ΔE +44.5 ± 0.7 kcal/mol

---

Reactions of C#CSCC=O.CC1=COC2=C1C2
- C#C[S+](/C=C\[O-])C12CC1OC=C2C: barrier 13.5 ± 0.9 kcal/mol, ΔE -25.9 ± 0.9 kcal/mol  (addition)

---

Reactions of O=C1CN2CC1(CO)C2
- C=[N+]1CC([O-])=C(CO)C1: barrier 37.6 ± 2.1 kcal/mol, ΔE +21.6 ± 0.6 kcal/mol  (ring opening)
- OC12CN3CC1(CO2)C3: barrier 64.3 ± 0.6 kcal/mol, ΔE +39.0 ± 0.7 kcal/mol
- O=CCN1C=C(CO)C1: barrier 92.2 ± 0.6 kcal/mol, ΔE +18.2 ± 0.6 kcal/mol
- C=O.O=C1CN2CC1C2: barrier 98.6 ± 0.7 kcal/mol, ΔE +23.4 ± 0.6 kcal/mol  (loss of formaldehyde)

---

Reactions of ClC1=C2SC12.N=NC(=O)C=O
- O=C/C([O-])=N/[NH+]=C1/SC=C1Cl: barrier 1.1 ± 0.8 kcal/mol, ΔE -81.7 ± 0.8 kcal/mol

---

Reactions of CCN=C=NC#N
- C=C.N#CNC#N: barrier 51.6 ± 0.5 kcal/mol, ΔE +26.3 ± 0.5 kcal/mol  (loss of ethylene)
- C/C=N/C=N/C#N: barrier 70.8 ± 0.5 kcal/mol, ΔE +0.7 ± 0.5 kcal/mol  ([1,3] hydrogen shift)
- CC1N=C1N=C=N: barrier 77.6 ± 0.5 kcal/mol, ΔE +27.4 ± 0.5 kcal/mol

---

Reactions of CCC1(F)CCC1=S
- CCC1(F)CC=C1S: barrier 55.0 ± 0.6 kcal/mol, ΔE +4.0 ± 0.6 kcal/mol
- CCC1=CCC1=S.F: barrier 64.1 ± 0.6 kcal/mol, ΔE +12.6 ± 0.6 kcal/mol  (loss of hydrogen fluoride)

---

Reactions of CC=C=CC(C)(N)CN
- C/C=C\C=C(/C)N.C=N: barrier 49.3 ± 0.6 kcal/mol, ΔE +5.5 ± 0.6 kcal/mol
- C#CCC.CC(=N)CN: barrier 51.8 ± 0.6 kcal/mol, ΔE +18.9 ± 0.6 kcal/mol

---

Reactions of CC1(CCO)CCCO1
- C=C(CCO)CCCO: barrier 67.6 ± 0.4 kcal/mol, ΔE +15.2 ± 0.4 kcal/mol
- C/C(=C\CO)CCCO: barrier 68.8 ± 0.4 kcal/mol, ΔE +14.7 ± 0.4 kcal/mol
- C=CC1(C)CCCO1.O: barrier 71.8 ± 0.4 kcal/mol, ΔE +14.0 ± 0.4 kcal/mol  (loss of water)
- C/C(=C\CCO)CCO: barrier 85.4 ± 0.4 kcal/mol, ΔE +15.3 ± 0.4 kcal/mol
- C=CCC(C)(O)CCO: barrier 88.1 ± 0.4 kcal/mol, ΔE +9.2 ± 0.4 kcal/mol
- CC(CCO)CCC=O: barrier 91.8 ± 2.0 kcal/mol, ΔE +5.2 ± 0.4 kcal/mol
- C=O.CC1(C)CCCO1: barrier 96.3 ± 0.4 kcal/mol, ΔE +20.3 ± 0.4 kcal/mol  (loss of formaldehyde)

---

Reactions of FC[C@@H]1CO[C@H]2O[C@@H]12
- O=C1COCC1CF: barrier 44.9 ± 0.6 kcal/mol, ΔE -18.6 ± 0.6 kcal/mol
- OC1C=C(CF)CO1: barrier 62.2 ± 0.6 kcal/mol, ΔE -13.1 ± 0.6 kcal/mol
- O=C1CC(CF)CO1: barrier 66.1 ± 2.1 kcal/mol, ΔE -39.4 ± 0.6 kcal/mol

---

Reactions of CC1(C)OCC2=C1C2
- CC(C)=C1CC1C=O: barrier 47.4 ± 0.4 kcal/mol, ΔE -41.1 ± 0.4 kcal/mol
- C=C(C)C1=C(CO)C1: barrier 55.9 ± 0.3 kcal/mol, ΔE -16.2 ± 0.4 kcal/mol
- C#CC(=C)C(C)(C)O: barrier 63.4 ± 0.4 kcal/mol, ΔE -34.4 ± 0.4 kcal/mol
- C.CC1=C2CC2=CO1: barrier 67.2 ± 0.4 kcal/mol, ΔE +10.6 ± 0.3 kcal/mol  (loss of methane)

---

Reactions of C[C@@]1(O)[C@@H](Br)CP1N
- C=CC(C)(O)P(N)Br: barrier 40.5 ± 0.6 kcal/mol, ΔE -13.1 ± 0.6 kcal/mol
- CC(=O)C(Br)CPN: barrier 44.9 ± 0.6 kcal/mol, ΔE -1.4 ± 0.6 kcal/mol
- C/C(O)=P\N.C=CBr: barrier 66.1 ± 0.9 kcal/mol, ΔE +35.4 ± 0.6 kcal/mol  (retro-[2+2] cycloaddition)
- C=C1C(Br)CP1N.O: barrier 73.0 ± 0.6 kcal/mol, ΔE +16.6 ± 0.6 kcal/mol  (loss of water)
- CC(=O)P(N)CCBr: barrier 77.9 ± 0.6 kcal/mol, ΔE -7.5 ± 0.6 kcal/mol